Easiest computed reactions found for NC(=O)c1ccc[nH]1, by partner (electronic energies, gas phase; relative to separate molecules; products apart, ions in contact; closed-shell steps only; from a machine-learned potential, ±3 kJ/mol)

hydrogen chloride: NC(O)(Cl)c1ccc[nH]1, barrier 62 kJ/mol, ΔE 42 kJ/mol
hydrogen bromide: NC(=O)C1=CCC=[NH+]1.[Br-], barrier 96 kJ/mol, ΔE 35 kJ/mol
1,3-butadiene: C=C[C@@H]1C[C@H]2C=C[C@]1(C(N)=O)N2, barrier 122 kJ/mol, ΔE 5 kJ/mol
hydrogen fluoride: F.N=C([O-])C1=[NH+]C=CC1, barrier 141 kJ/mol, ΔE 205 kJ/mol
methyl vinyl ether: CO[C@@H](C)[C@@H]1C=NC(C(N)=O)=C1, barrier 172 kJ/mol, ΔE -18 kJ/mol
methylamine: CNC(N)=O.c1cc[nH]c1, barrier 284 kJ/mol, ΔE -7 kJ/mol